Calculated reaction energies (electronic energies, gas phase; from a machine-learned potential, ±0.5 kcal/mol)

reaction, reaction energy (kcal/mol)
CCC1(N=N)CC1>>CCC1=NNCC1,-26.4
CCC1(N=N)CC1>>C=C/C(CC)=N\N,-11.0